Computed reactions, easiest found (gas phase, electronic energies; relative to separate molecules; ±0.4 kcal/mol)

Reactions of C=CCOC.P

| product | barrier (kcal/mol) | reaction energy (kcal/mol) |
|---|---|---|
| COCC(C)P | 46.3 | -27.2 |
| COCCCP | 47.0 | -26.1 |